Calculated reactions, lowest barriers found (gas phase, no zero-point energy; reactants and products apart; closed-shell steps only; from a machine-learned potential)

From COC(C=O)NC[SiH2]O
1. CO[C@@H]1CO[Si@@H](O)CN1; Ea = 30.1 ± 0.6 kcal/mol, ΔE = -44.2 ± 0.6 kcal/mol
2. C=O.O/C=C/NC[SiH2]O; Ea = 54.3 ± 0.6 kcal/mol, ΔE = 21.2 ± 0.6 kcal/mol  (loss of formaldehyde)
3. CO/C=N/C[SiH2]O.[C-]#[O+].[H][H]; Ea = 68.4 ± 0.6 kcal/mol, ΔE = 17.9 ± 0.6 kcal/mol
4. CO[C@@H]1NC[Si@@H](O)[C@H]1O; Ea = 70.0 ± 0.7 kcal/mol, ΔE = -12.6 ± 0.6 kcal/mol
5. C.O=C[C@@H]1NC[Si@@H](O)O1; Ea = 71.5 ± 0.6 kcal/mol, ΔE = -41.5 ± 0.6 kcal/mol  (loss of methane)
6. CO/C(=C/O)NC[SiH2]O; Ea = 80.3 ± 0.7 kcal/mol, ΔE = 5.8 ± 0.6 kcal/mol  ([1,3] hydrogen shift)

* * *

From CSN=C=C=S.OC1=CCC=C1
1. CSN=C=C1S[C@@H]2C[C@H]1C=C2O; Ea = 1.5 ± 2.2 kcal/mol, ΔE = -37.4 ± 2.2 kcal/mol  ([4+2] cycloaddition)
2. CSN=C=CSC1CC=CC1=O; Ea = 6.5 ± 2.2 kcal/mol, ΔE = -41.0 ± 2.2 kcal/mol  (addition)
3. C[S+]1[N-]C(=C=S)C2CC=CC21O; Ea = 8.9 ± 2.2 kcal/mol, ΔE = -15.5 ± 2.2 kcal/mol  ([3+2] cycloaddition)
4. CSN=C=CSC1(O)C=CC=C1; Ea = 18.9 ± 2.2 kcal/mol, ΔE = -22.9 ± 2.2 kcal/mol  (addition)

* * *

From CC#C/C(=C\C)CCO
1. C=CC(=C=CC)CCO; Ea = 52.2 ± 0.4 kcal/mol, ΔE = 3.7 ± 0.4 kcal/mol  ([1,5] hydrogen shift)
2. C=O.CC#C/C(C)=C\C; Ea = 93.2 ± 0.4 kcal/mol, ΔE = 18.1 ± 0.4 kcal/mol  (loss of formaldehyde)

* * *

From C=NOC(C)O.CSCCl
1. CC(O)ON(C)CSCCl; Ea = 81.8 ± 0.7 kcal/mol, ΔE = -9.3 ± 0.7 kcal/mol

* * *

From CON[C@@]1([C@@H](O)S)C[C@H]1C
1. CON[C@@]1(C=O)C[C@H]1C.S; Ea = 46.5 ± 0.7 kcal/mol, ΔE = 12.3 ± 0.7 kcal/mol  (loss of hydrogen sulfide)
2. CON[C@@]1(C=S)C[C@H]1C.O; Ea = 46.6 ± 0.7 kcal/mol, ΔE = 12.4 ± 0.7 kcal/mol  (loss of water)

* * *

From CCC1(C)NCC(=O)O1
1. C=C(CC)NCC(=O)O; Ea = 46.6 ± 0.6 kcal/mol, ΔE = 10.8 ± 0.6 kcal/mol
2. CCC1(C)NC=C(O)O1; Ea = 80.6 ± 0.6 kcal/mol, ΔE = 27.4 ± 0.6 kcal/mol  ([1,3] hydrogen shift)
3. C.CCC1=NCC(=O)O1; Ea = 97.7 ± 0.6 kcal/mol, ΔE = 9.2 ± 0.6 kcal/mol  (loss of methane)